Lowest calculated barriers found (electronic energies, gas phase; products apart; from a machine-learned potential)

Reactant: O=C1NCOS1
Product: C=[NH+]C(=O)S[O-]
Barrier: 43.7 ± 0.4 kcal/mol
Reaction energy: 29.9 ± 0.4 kcal/mol

Reactant: O=C1NCOS1
Product: OC1=NCOS1
Barrier: 52.9 ± 0.4 kcal/mol
Reaction energy: 9.7 ± 0.4 kcal/mol

Reactant: O=C1NCOS1
Product: C=O.N=C1OS1
Barrier: 57.9 ± 0.4 kcal/mol
Reaction energy: 58.8 ± 0.4 kcal/mol

Reactant: O=C1NCOS1
Product: O=CNC(=O)S
Barrier: 58.4 ± 2.0 kcal/mol
Reaction energy: -20.7 ± 0.4 kcal/mol

Reactant: O=C1NCOS1
Product: O=C=NCOS
Barrier: 68.1 ± 0.4 kcal/mol
Reaction energy: 11.2 ± 0.4 kcal/mol

---

Reactant: C=NC(SS)C(C)=N
Product: CC1NCN=C1SS
Barrier: 50.3 ± 0.6 kcal/mol
Reaction energy: -13.2 ± 0.6 kcal/mol

Reactant: C=NC(SS)C(C)=N
Product: C=N/C(SS)=C(\C)N
Barrier: 57.7 ± 0.6 kcal/mol
Reaction energy: -6.5 ± 0.6 kcal/mol

Reactant: C=NC(SS)C(C)=N
Product: C.C=NC(C#N)SS
Barrier: 108.4 ± 2.1 kcal/mol
Reaction energy: 8.5 ± 0.6 kcal/mol

---

Reactant: CC/C(C)=C(/C)SS
Product: C/C=C(\C)C(C)=S.S
Barrier: 49.2 ± 0.6 kcal/mol
Reaction energy: 17.6 ± 0.6 kcal/mol

Reactant: CC/C(C)=C(/C)SS
Product: CCC1(C)C(C)S1=S
Barrier: 54.1 ± 2.1 kcal/mol
Reaction energy: 7.2 ± 0.6 kcal/mol